Lowest calculated barriers found (electronic energies, gas phase; products apart; closed-shell steps only)

# C#CCCNC(=O)C(N)c1ccncc1

| product | barrier (kJ/mol) | reaction energy (kJ/mol) | kind |
|---|---|---|---|
| C=C=C.C=NC(=O)C(N)c1ccncc1 | 254 ± 4 | 151 ± 4 |  |
| C#CCCNC(=O)/C(N)=C1/C=CN=CC1 | 378 ± 4 | 97 ± 4 | hydrogen shift |

---

# NC([SiH3])C(=O)NC[N+](=O)[O-]

| product | barrier (kJ/mol) | reaction energy (kJ/mol) | kind |
|---|---|---|---|
| C=NC(=O)C(N)[SiH3].O=NO | 183 ± 3 | 126 ± 3 |  |
| C=N.NC([SiH3])C(=O)ON=O | 186 ± 3 | 130 ± 3 |  |
| NC([SiH3])C(=O)NCON=O | 201 ± 3 | 9 ± 3 | [1,2] shift of a group |
| N/C=C(/[O-])NC[N+](=O)O[SiH3] | 228 ± 3 | 112 ± 9 | [1,6] shift of a group |
| C=[NH+]/C([O-])=C/N.O=NO[SiH3] | 249 ± 3 | 132 ± 3 |  |
| NC([SiH3])C(=O)N/C=[N+](\[O-])O | 279 ± 3 | 75 ± 3 | [1,3] hydrogen shift |